Easiest reactions found, calculated (electronic energies, gas phase; reactants and products apart; closed-shell steps only)

From NNC(N)=O.OC1=C[C]SC1

| product | barrier (kJ/mol) | reaction energy (kJ/mol) | kind |
|---|---|---|---|
| NC(=O)N(N)C1C=C(O)CS1 | 29 ± 3 | -237 ± 3 | addition |
| NNC(=O)NC1C=C(O)CS1 | 54 ± 3 | -212 ± 3 | addition |


From CP1CC1(C)F.OC(O)C1NN1

| product | barrier (kJ/mol) | reaction energy (kJ/mol) | kind |
|---|---|---|---|
| CPCC(C)(F)C1(C(O)O)NN1 | 288 ± 4 | -110 ± 4 |  |


From CC(C)C(N)OCCO

| product | barrier (kJ/mol) | reaction energy (kJ/mol) | kind |
|---|---|---|---|
| CC(C)C=N.OCCO | 246 ± 3 | 72 ± 3 |  |
| C=CO.CC(C)C(N)O | 323 ± 3 | 55 ± 3 |  |
| CC(C)=COCCO.N | 338 ± 3 | 76 ± 3 | loss of ammonia |
| CCC.N=COCCO | 429 ± 3 | 55 ± 3 |  |
| C=O.COC(N)C(C)C | 444 ± 3 | 94 ± 3 | loss of formaldehyde |


From C[C@H]1C(Br)=N[C@@]1(O)CN

| product | barrier (kJ/mol) | reaction energy (kJ/mol) | kind |
|---|---|---|---|
| C/C=C(Br)/N=C(/O)CN | 115 ± 3 | -29 ± 3 | ring opening |
| C/C=C(Br)\N=C(/O)CN | 190 ± 3 | -31 ± 3 | ring opening |
| CC(C(=N)Br)C(=O)CN | 207 ± 3 | -63 ± 3 |  |
| C[C@H]1[C@@]2(Br)NC[C@]1(O)N2 | 270 ± 3 | 29 ± 3 |  |


From O=CC(=O)CO.O=NC=C=NO

| product | barrier (kJ/mol) | reaction energy (kJ/mol) | kind |
|---|---|---|---|
| O=C(CO)C(=O)O/N=C\C=N\O | 107 ± 4 | -270 ± 4 | addition |
| O=C(CO)C(=O)C(/C=N\O)=N\O | 118 ± 4 | -223 ± 4 | addition |
| O=N/C=C(/N=O)C(O)C(=O)CO | 119 ± 9 | -85 ± 9 | addition |
| N#C[C@H](N=O)O[C@H](O)C(=O)CO | 151 ± 9 | -280 ± 4 |  |


From CCC1=CCC=CC1C

| product | barrier (kJ/mol) | reaction energy (kJ/mol) | kind |
|---|---|---|---|
| CCC1=C(C)C[C@H]2C[C@@H]12 | 278 ± 2 | 38 ± 2 |  |
| CCC1=C(C)C=CCC1 | 453 ± 9 | -5 ± 2 | [1,3] hydrogen shift |
| C[C@H]1C2=CCC[C@@H]1CC2 | 494 ± 2 | 94 ± 2 |  |